Computed reactions and their energies (gas phase, no zero-point energy; reactants and products apart; closed-shell steps only; machine-learned potential, ±0.6 kcal/mol)

# C=CC1=CC(C)(C)SCC1
- C=CC(C=C(C)C)CC=S: reaction energy 24 kcal/mol
# CP(C)C1BC1
- BC(=C)P(C)C: reaction energy -10 kcal/mol
- B/C=C\P(C)C: reaction energy -8 kcal/mol
- B/C=C/P(C)C: reaction energy -12 kcal/mol
# C[C@@H]1C=C[C@@H](CO)C[C@@H]1F
- C=O.C[C@@H]1CC=CC[C@@H]1F: reaction energy 20 kcal/mol  (loss of formaldehyde)
- C[C@@H]1[C@@H]2C[C@@H](CO2)C[C@@H]1F: reaction energy -6 kcal/mol
# NC(Cl)=C1CCC1
- Cl.N=C=C1CCC1: reaction energy 25 kcal/mol  (loss of hydrogen chloride)
- N=C(Cl)C1CCC1: reaction energy -9 kcal/mol  ([1,3] hydrogen shift)
# C=C[C@@H](CC)C[C@@H](C)O
- C=CC(/C=C/C)CC.O: reaction energy 13 kcal/mol  (loss of water)
- C[C@@H]1[C@H](C)[C@H]1C[C@@H](C)O: reaction energy 3 kcal/mol
- C.C=CC(CC)CC=O: reaction energy 12 kcal/mol  (loss of methane)
- C=CC(C)CC.CC=O: reaction energy 13 kcal/mol  (loss of acetaldehyde)
- C.C=CC(=C)CC(C)O: reaction energy 16 kcal/mol  (loss of methane)
# C[C@@H](Cl)[C@]1(C)CC[Si@H]1C
- C/C=C(/C)CC[SiH](C)Cl: reaction energy -33 kcal/mol
- C=[SiH]CC[C@@H](C)[C@@H](C)Cl: reaction energy 28 kcal/mol
- C/[SiH]=C\C[C@@H](C)[C@@H](C)Cl: reaction energy 26 kcal/mol
# C/C(S)=C/CO.CC(CF)CS
- C[C@@H](CF)CS[C@@H](CO)[C@@H](C)S: reaction energy -21 kcal/mol  (addition)
- C[C@@H](S)[C@H](CO)C[C@H](CF)CS: reaction energy -18 kcal/mol  (addition)
# CC1=N[C@@H](C)C[C@H]1O
- CC1=NC(C)C=C1.O: reaction energy 8 kcal/mol  (loss of water)
- C=C1N[C@@H](C)C[C@H]1O: reaction energy 7 kcal/mol  ([1,3] hydrogen shift)
- CC1=[NH+][C-](C)CC1O: reaction energy 38 kcal/mol  ([1,2] hydrogen shift)
- C[C@H]1C[C@]2(O)[C@@H](C)N12: reaction energy 35 kcal/mol
- C/C(C=O)=N/C(C)C: reaction energy 14 kcal/mol
- C/C=N/C(C)CC=O: reaction energy 11 kcal/mol
- C/C(=C/O)N1CC1C: reaction energy 36 kcal/mol  ([1,3] shift of a group)
# CC(Cl)C1(C)C=C1
- C#C[C@@H](C)[C@H](C)Cl: reaction energy -19 kcal/mol
- C=C/C(C)=C(\C)Cl: reaction energy -35 kcal/mol
# CNO[C@@H](N)C[C@](C)(O)F
- CNOC(N)CC(C)=O.F: reaction energy 14 kcal/mol  (loss of hydrogen fluoride)
- C=C(O)CC(N)ONC.F: reaction energy 22 kcal/mol  (loss of hydrogen fluoride)
- CNOC(N)/C=C(\C)O.F: reaction energy 27 kcal/mol  (loss of hydrogen fluoride)
- CC(O)(F)CC=N.CNO: reaction energy 24 kcal/mol
- C=C(F)CC(N)ONC.O: reaction energy 29 kcal/mol  (loss of water)
# CCNC(C)(F)N(N)CC
- CC/N=C(\C)N(N)CC.F: reaction energy 8 kcal/mol  (loss of hydrogen fluoride)
- C/C=N/C(C)(F)NCC.N: reaction energy -14 kcal/mol  (loss of ammonia)
- C.CC/N=C(\F)N(N)CC: reaction energy 10 kcal/mol  (loss of methane)
# O=C[C@@H]1C=C[C@@]1(O)Cl
- O=C(Cl)/C=C\C=C/O: reaction energy -23 kcal/mol
- O=C/C=C\C=C(\O)Cl: reaction energy -13 kcal/mol  (ring opening)
- Cl.O=CC1C=CC1=O: reaction energy 4 kcal/mol  (loss of hydrogen chloride)
- O=C(Cl)/C=C\C=C\O: reaction energy -25 kcal/mol
- O=C/C=C/C=C(\O)Cl: reaction energy -15 kcal/mol  (ring opening)
- O/C=C1\C=CC1(O)Cl: reaction energy 9 kcal/mol  ([1,3] hydrogen shift)
- C=CC(C=O)C(=O)Cl: reaction energy -20 kcal/mol